Computed reactant, transition state and product (gas phase, electronic energies; from a machine-learned potential, ±0.7 kcal/mol)

C#C[C@](C)(O[C@@H](C)Cl)SC → C=C=C(C)SC.CC(=O)Cl

Reactant (Å):
C -0.76 -1.08 -2.06
C -0.27 -0.73 -1.01
C 0.36 -0.31 0.25
C 0.92 -1.51 0.99
O -0.59 0.27 1.12
C -1.41 1.28 0.61
C -2.78 1.13 1.21
Cl -0.76 2.91 1.05
S 1.67 0.94 -0.10
C 2.68 0.03 -1.28
H -1.19 -1.39 -2.98
H 1.39 -1.18 1.91
H 1.65 -2.02 0.36
H 0.11 -2.21 1.21
H -1.41 1.26 -0.47
H -3.42 1.94 0.88
H -3.21 0.18 0.90
H -2.71 1.15 2.29
H 3.43 0.74 -1.62
H 2.08 -0.29 -2.13
H 3.18 -0.82 -0.82

Transition state (Å), 42.8 kcal/mol above it:
C -1.13 -0.08 -1.66
C -0.06 -0.52 -1.16
C 0.66 -0.44 0.01
C 0.81 -1.64 0.90
O -0.53 0.52 1.11
C -1.51 1.13 0.58
C -2.89 0.93 1.18
Cl -1.23 2.88 0.16
S 2.00 0.75 0.05
C 3.14 -0.07 -1.09
H -1.75 0.01 -2.52
H 0.96 -1.30 1.92
H 1.68 -2.22 0.59
H -0.08 -2.27 0.84
H -1.64 0.64 -0.62
H -3.65 1.38 0.55
H -3.07 -0.14 1.28
H -2.92 1.39 2.16
H 4.03 0.55 -1.12
H 2.71 -0.13 -2.09
H 3.41 -1.06 -0.74

Product (Å), at -11.4 kcal/mol:
C -1.68 0.71 -1.96
C -0.62 0.26 -1.36
C 0.45 -0.17 -0.72
C 0.48 -1.44 0.08
O -0.12 0.74 2.75
C -1.05 1.09 2.10
C -2.30 0.32 1.82
Cl -1.06 2.69 1.31
S 1.87 0.90 -0.71
C 3.18 -0.28 -1.10
H -1.91 0.43 -2.98
H 0.77 -1.23 1.11
H 1.21 -2.13 -0.34
H -0.49 -1.92 0.07
H -2.34 1.41 -1.47
H -2.37 0.13 0.75
H -2.27 -0.62 2.37
H -3.16 0.91 2.12
H 4.09 0.30 -1.16
H 3.00 -0.76 -2.06
H 3.29 -1.03 -0.32

Bond lengths, start to saddle to product (Å; atoms in order): C3–O5 1.42, 1.89, 3.63; C6–H15 1.09, 1.30, 3.81; C1–H15 2.90, 1.36, 1.08


C=C1C=NN=C1SN=O → [O-]N1CC2=CN=NC2=[S+]1 (ring closure (ring of 5))

Reactant (Å):
O -1.36 0.31 -3.41
N -0.97 0.00 -2.35
S -1.99 0.68 -0.93
C -1.03 -0.07 0.32
C 0.42 0.06 0.52
C 1.32 0.76 -0.18
C 0.60 -0.74 1.73
N -0.53 -1.21 2.15
N -1.57 -0.78 1.25
H 1.03 1.34 -1.04
H 2.36 0.77 0.11
H 1.52 -0.94 2.24

Transition state (Å), 26.1 kcal/mol above it:
O -0.20 0.93 -3.02
N -0.28 0.38 -1.97
S -1.90 0.21 -1.12
C -1.21 -0.19 0.38
C 0.21 0.07 0.53
C 0.87 0.78 -0.48
C 0.53 -0.82 1.56
N -0.57 -1.42 2.02
N -1.64 -1.11 1.24
H 0.58 1.81 -0.66
H 1.89 0.54 -0.75
H 1.49 -0.98 2.04

Product (Å), at 14.0 kcal/mol:
O -0.22 1.36 -2.79
N -0.35 0.77 -1.71
S -1.80 0.08 -1.20
C -1.15 -0.46 0.26
C 0.21 -0.13 0.41
C 0.78 0.62 -0.73
C 0.49 -0.67 1.64
N -0.63 -1.27 2.15
N -1.65 -1.15 1.31
H 1.11 1.63 -0.51
H 1.56 0.10 -1.28
H 1.41 -0.68 2.21

Changing bonds at start, saddle and product (Å; atoms numbered as listed): N2–C6 3.25, 1.93, 1.51


CC(N)(N)C1S/C1=C/C=O → CC(N)(N)C1OC=CC1=S ([1,5] shift of a group)

Reactant (Å):
C -1.07 0.78 1.47
C 0.19 0.01 1.08
N 1.20 0.84 0.42
N 0.72 -0.62 2.28
C -0.22 -1.11 0.12
S 1.04 -2.39 -0.36
C 0.24 -1.17 -1.25
C 0.13 -0.64 -2.48
C -0.72 0.53 -2.71
O -1.24 1.20 -1.83
H -1.78 0.13 1.97
H -1.52 1.22 0.58
H -0.80 1.59 2.15
H 0.77 1.35 -0.34
H 1.55 1.52 1.09
H 1.63 -1.01 2.07
H 0.85 0.08 3.01
H -1.18 -1.55 0.34
H 0.68 -1.05 -3.31
H -0.86 0.80 -3.77

Transition state (Å), 17.7 kcal/mol above it:
C -1.07 1.02 1.41
C 0.13 0.19 0.95
N 1.18 0.97 0.31
N 0.61 -0.52 2.13
C -0.35 -0.86 -0.05
S 1.24 -2.55 -0.28
C 0.43 -1.37 -1.15
C 0.28 -0.88 -2.41
C -0.73 0.11 -2.44
O -1.33 0.46 -1.40
H -1.86 0.38 1.80
H -1.46 1.63 0.60
H -0.73 1.68 2.21
H 0.79 1.55 -0.42
H 1.60 1.59 1.00
H 1.43 -1.06 1.89
H 0.86 0.16 2.84
H -1.25 -1.40 0.22
H 0.82 -1.21 -3.28
H -1.00 0.60 -3.38

Product (Å), at -14.6 kcal/mol:
C -1.11 1.16 1.42
C 0.03 0.30 0.88
N 1.11 1.10 0.28
N 0.50 -0.53 1.97
C -0.51 -0.63 -0.21
S 1.51 -2.60 -0.36
C 0.51 -1.46 -0.97
C 0.38 -1.07 -2.34
C -0.58 -0.12 -2.40
O -1.14 0.20 -1.23
H -1.91 0.54 1.82
H -1.52 1.81 0.64
H -0.73 1.79 2.23
H 0.72 1.76 -0.39
H 1.56 1.64 1.00
H 1.25 -1.13 1.66
H 0.83 0.05 2.73
H -1.28 -1.27 0.22
H 0.95 -1.46 -3.16
H -0.96 0.43 -3.25

Changing bonds at start, saddle and product (Å; atoms numbered as listed): C5–S6 1.86, 2.33, 2.83; C5–O10 3.19, 2.12, 1.45